Calculated reaction path (gas phase, no zero-point energy; from a machine-learned potential, ±0.6 kcal/mol)

CC1=CNOCN1C(O)O → C/C(C=N)=N\C(O)O.C=O (retro-[4+2] cycloaddition)

20
reactant, positions in Å
C 1.8 -0.8 -1.0
C 0.6 -0.8 -0.0
C 0.2 -1.9 0.6
N -0.9 -1.9 1.5
O -0.9 -0.6 2.2
C -1.1 0.4 1.2
N 0.1 0.5 0.3
C 0.0 1.5 -0.7
O -0.8 1.1 -1.8
O -0.5 2.6 -0.1
H 1.4 -0.4 -2.0
H 2.6 -0.1 -0.7
H 2.1 -1.8 -1.1
H 0.6 -2.8 0.3
H -0.7 -2.5 2.2
H -1.2 1.3 1.7
H -2.0 0.1 0.6
H 1.0 1.6 -1.1
H -1.7 0.9 -1.5
H -0.6 3.3 -0.8

20
transition state, 13.4 kcal/mol above the reactant
C 1.7 -0.8 -1.1
C 0.5 -0.8 -0.2
C 0.2 -2.0 0.5
N -1.0 -2.0 1.2
O -0.5 -0.4 2.4
C -0.8 0.5 1.6
N -0.3 0.3 0.1
C -0.1 1.4 -0.8
O -0.5 1.1 -2.1
O -0.9 2.4 -0.2
H 1.4 -0.5 -2.1
H 2.4 -0.0 -0.8
H 2.1 -1.7 -1.1
H 0.9 -2.7 0.7
H -1.0 -2.7 1.9
H -0.3 1.4 1.8
H -1.9 0.7 1.4
H 0.9 1.8 -0.8
H -1.4 0.7 -2.0
H -0.9 3.2 -0.8

20
product, -14.8 kcal/mol relative to the reactant
C 1.7 -0.9 -1.1
C 0.4 -0.7 -0.3
C 0.0 -1.9 0.5
N -1.2 -2.2 0.6
O -0.1 0.0 3.0
C -1.0 0.6 2.5
N -0.4 0.3 -0.3
C -0.0 1.4 -1.1
O -0.6 1.3 -2.3
O -0.4 2.5 -0.4
H 1.5 -0.7 -2.1
H 2.5 -0.2 -0.7
H 2.1 -1.9 -1.0
H 0.8 -2.4 1.0
H -1.3 -3.1 1.2
H -1.0 1.7 2.3
H -1.9 0.0 2.1
H 1.1 1.5 -1.3
H -1.6 1.1 -2.2
H -0.2 3.3 -0.9

Bond lengths, start to saddle to product (Å; atoms in order): N4-O5 1.44, 2.04, 3.52; C6-N7 1.46, 1.63, 2.84


C=C(C)C1=CC1.[Br-] → C=C(C)/C([CH2-])=C\Br

15
reactant, positions in Å
C 0.0 -0.5 -1.7
C 0.3 0.2 -0.6
C 1.0 0.6 -1.9
C 0.1 0.4 0.8
C -1.0 -0.5 1.4
C 0.8 1.3 1.4
H -0.5 -1.4 -2.1
H 2.1 0.4 -2.0
H 0.7 1.5 -2.4
H -2.0 -0.2 1.1
H -0.9 -0.4 2.5
H -0.8 -1.5 1.1
H 0.6 1.5 2.5
H 1.5 2.0 0.9
Br -1.8 -3.5 -1.2

15
transition state, 33.9 kcal/mol above the reactant
C -0.4 -0.7 -1.6
C 0.3 0.0 -0.7
C 1.4 0.4 -1.5
C 0.1 0.1 0.7
C -1.0 -0.7 1.3
C 1.0 0.9 1.5
H -0.5 -0.7 -2.7
H 2.3 -0.1 -1.4
H 1.2 1.0 -2.4
H -2.0 -0.4 0.8
H -1.1 -0.5 2.4
H -0.9 -1.7 1.2
H 0.9 0.9 2.6
H 1.7 1.4 1.0
Br -3.2 -0.4 -1.7

15
product, 18.4 kcal/mol relative to the reactant
C -1.0 -0.4 -1.6
C 0.2 -0.0 -0.9
C 1.4 0.1 -1.4
C 0.0 0.1 0.6
C -0.8 -1.0 1.3
C 0.7 1.0 1.3
H -0.8 -0.3 -2.7
H 2.3 0.0 -0.8
H 1.6 0.1 -2.5
H -1.8 -0.9 0.9
H -0.8 -0.8 2.4
H -0.4 -2.0 1.1
H 0.6 1.1 2.4
H 1.3 1.8 0.8
Br -2.6 0.7 -1.2

Bond lengths, start to saddle to product (Å; atoms in order): C1-C3 1.52, 2.13, 2.46; C1-Br15 3.56, 2.72, 2.01